Computed reactions, easiest found (electronic energies, gas phase; relative to separate molecules; products apart, ions in contact; closed-shell steps only)

**CC[C@@]1(CCl)NCON[C@H]1C**

| product | barrier (kcal/mol) | reaction energy (kcal/mol) | kind |
|---|---|---|---|
| CC/C(=C/Cl)C(C)NOCN | 70.8 ± 0.8 | 13.7 ± 0.8 |  |
| C=CC(CC)(CCl)NCON | 73.9 ± 2.1 | 21.9 ± 0.8 |  |
| CCC1=NCONC1C.CCl | 83.8 ± 0.8 | 16.9 ± 0.8 | loss of chloromethane |
| CC[C@@]1(CCl)NCO[C@H]1NC | 85.7 ± 0.8 | -26.4 ± 0.8 |  |
| CCC1(CCl)[NH2+]CON[C-]1C | 85.9 ± 0.8 | 81.3 ± 0.8 | hydrogen shift |

* * *

**C#CSC#CF.NC(O)(O)PO**

| product | barrier (kcal/mol) | reaction energy (kcal/mol) | kind |
|---|---|---|---|
| C#C[S+]=C=CF.NC(O)(O)[P-]O | 24.3 ± 0.8 | 15.5 ± 2.2 | hydrogen transfer between molecules |
| C=C=[S+]C#CF.NC(O)(O)[P-]O | 31.8 ± 2.2 | 29.7 ± 2.2 | hydrogen transfer between molecules |
| C#CS[C][C@@H](F)O[C@](N)(O)PO | 50.9 ± 0.9 | -4.8 ± 0.8 | addition |

* * *

**S[C@@H]1C[C@](S)(Cl)S1**

| product | barrier (kcal/mol) | reaction energy (kcal/mol) | kind |
|---|---|---|---|
| Cl.S=C1CC(S)S1 | 33.5 ± 0.5 | 3.4 ± 0.5 | loss of hydrogen chloride |
| S=C(Cl)CC(S)S | 42.3 ± 0.5 | -2.0 ± 0.5 |  |
| S=CCC(S)(S)Cl | 46.5 ± 0.5 | 5.7 ± 0.5 |  |
| SS[C@@H]1C[C@]1(S)Cl | 69.7 ± 2.1 | 7.7 ± 0.5 |  |
| CC(S)(Cl)SC=S | 78.8 ± 0.5 | -0.8 ± 0.5 |  |

* * *

**C=C[C@@](O)(F)[C@@](S)(Br)[C@@H](C)S**

| product | barrier (kcal/mol) | reaction energy (kcal/mol) | kind |
|---|---|---|---|
| Br.C=CC(O)(F)/C(S)=C(\C)S | 34.7 ± 0.8 | 13.5 ± 0.8 | loss of hydrogen bromide |
| Br.C=C[C@@](O)(F)C(=S)[C@@H](C)S | 46.3 ± 0.8 | 12.3 ± 0.8 | loss of hydrogen bromide |
| C/C=C(/O)F.CC(S)C(=S)Br | 48.0 ± 0.8 | 16.6 ± 0.8 |  |
| C=C=C(O)[C@@](S)(Br)[C@@H](C)S.F | 65.9 ± 0.8 | 28.9 ± 0.8 | loss of hydrogen fluoride |
| C[C@@H](S)[C@@]1(Br)SCC[C@@]1(O)F | 70.9 ± 0.8 | -28.2 ± 0.8 |  |
| C=C[C@](S)(Br)[C@](O)(F)C=C.S | 71.7 ± 0.8 | 18.4 ± 0.8 | loss of hydrogen sulfide |
| C=CC(O)F.CC(S)C(=S)Br | 74.6 ± 0.8 | 17.1 ± 0.8 |  |

* * *

**C/C=C(C)/C(C)=N/C=N**

| product | barrier (kcal/mol) | reaction energy (kcal/mol) | kind |
|---|---|---|---|
| C=C(/N=C\N)/C(C)=C/C | 30.8 ± 0.6 | -0.8 ± 0.6 | [1,5] hydrogen shift |
| C/C=C(\C)C1(C)N=CN1 | 36.9 ± 0.6 | 13.9 ± 0.6 | ring closure (ring of 4) |
| C/C=C(\C)C1CNC=N1 | 72.2 ± 0.6 | -6.6 ± 0.6 |  |

* * *

**C=C(O)/C=N/C.CC/N=C(/N)F**

| product | barrier (kcal/mol) | reaction energy (kcal/mol) | kind |
|---|---|---|---|
| C/C=N\[C@@](N)(F)C[C@H](O)/C=N/C | 41.1 ± 0.8 | -9.1 ± 0.8 | addition |

* * *

**FC12CCP1C2.N=C1[C@H]2N[C@@H]12**

| product | barrier (kcal/mol) | reaction energy (kcal/mol) | kind |
|---|---|---|---|
| N=C1C2NC2P123CCC2(F)C3 | 35.1 ± 1.0 | -24.2 ± 0.8 |  |

* * *

**C=C1SC(F)=NN(C)C1=O**

| product | barrier (kcal/mol) | reaction energy (kcal/mol) | kind |
|---|---|---|---|
| C=N/N=C(/F)SC(C)=C=O | 65.2 ± 0.7 | 28.1 ± 0.7 |  |
| CN1N=C(F)SC2=C1OC2 | 69.3 ± 0.7 | 50.1 ± 0.7 | ring closure (ring of 4) |
| C=NC(=O)C(=C)SC(=N)F | 83.4 ± 2.1 | 2.2 ± 0.7 |  |
| C/N=N/C(F)=S.C=C=C=O | 87.5 ± 0.7 | 75.8 ± 0.7 | retro-[4+2] cycloaddition |